Isomers, calculated energies in kcal/mol (electronic energies, gas phase; best shapes found; from a machine-learned potential, ±0.6 kcal/mol)

C=N/C=C\CCC  0.0
C=NC/C=C/CC  4.0
C/C=C/C1CN1C  15.3
C=[NH+][CH-]/C=C/CC  25.7

---

CCC(C)(CC)C(C)=C=S  0.0
CCC(C)(C#CSC)CC  12.6
CC[C@@]1(C)/C(=C\SC)[C@@H]1C  16.1

---

C=CCCN(C)CO  0.0
CCN1CCC(C)O1  11.3
C=CCCN(O)CC  24.5

---

C[C@@H]1[C@@H](N)SC[C@@]1(S)CF  0.0
C[C@@H]1[C@H](N)SC[C@]1(S)CF  2.8
C/C(=C\N)C(S)(CF)CS  17.4
CSC(N)/C(C)=C(/S)CF  21.3

---

COC1=CC(N)CC1  0.0
CC/C(=C\C=N)OC  7.8
C/C=C(\C=C\N)OC  11.3
C=C(CCC=N)OC  12.3
CO[C@@H]1CC[C@H]2N[C@H]21  15.2
COC1=[C-]C([NH3+])CC1  68.7

---

C[C@@H](C=O)[C@@H](C)SCN  0.0
C[C@@]1(CO)C[C@H]1SCN  15.0
CC1(CCSCN)CO1  18.2